Lowest calculated barriers found (gas phase, electronic energies; reactants and products apart; closed-shell steps only; machine-learned potential)

C/C=C(/Br)CC1=C(C)NC1
- C=C(C/C(Br)=C\C)C(C)=N: barrier 1.60 ± 0.03 eV, reaction energy -0.86 ± 0.03 eV  (ring opening)

N/C(O)=C/C(=S)C(F)=S
- NC(=O)/C=C(\S)C(F)=S: barrier 0.08 ± 0.03 eV, reaction energy -0.12 ± 0.03 eV  ([1,5] hydrogen shift)
- F.NC(=O)/C=C1/SC1=S: barrier 1.45 ± 0.03 eV, reaction energy +0.82 ± 0.03 eV  (loss of hydrogen fluoride)
- NC(=O)[C@H]1C(=S)[C@@]1(F)S: barrier 2.03 ± 0.03 eV, reaction energy +1.20 ± 0.03 eV
- [NH3+]C(=O)/C=C(/[S-])C(F)=S: barrier 2.38 ± 0.03 eV, reaction energy +1.29 ± 0.03 eV  ([1,3] hydrogen shift)
- N.O=C=CC(=S)C(F)=S: barrier 2.40 ± 0.03 eV, reaction energy +1.32 ± 0.03 eV  (loss of ammonia)
- NC(=O)CC(=S)C(F)=S: barrier 2.43 ± 0.03 eV, reaction energy +0.07 ± 0.03 eV  ([1,3] hydrogen shift)
- FC=S.NC(=O)C=C=S: barrier 2.64 ± 0.03 eV, reaction energy +1.19 ± 0.03 eV

CCC(C)(N)N(C)/C=C/NC
- CCC(C)(N)N(C)C/C=N/C: barrier 2.72 ± 0.03 eV, reaction energy -0.03 ± 0.03 eV  ([1,3] hydrogen shift)
- C.CCC(=N)N(C)/C=C/NC: barrier 3.79 ± 0.09 eV, reaction energy +0.24 ± 0.03 eV  (loss of methane)
- CNC[C@H]1CC[C@](C)(N)N1C: barrier 4.29 ± 0.03 eV, reaction energy -0.62 ± 0.03 eV

CN(C)C1CCCC1=S
- CN1CS[C@H]2CCC[C@@H]21: barrier 2.36 ± 0.03 eV, reaction energy -0.37 ± 0.03 eV
- CN(C)C1CCC=C1S: barrier 2.66 ± 0.03 eV, reaction energy -0.07 ± 0.03 eV  ([1,3] hydrogen shift)
- CN(C)/C=C\CCC=S: barrier 2.93 ± 0.03 eV, reaction energy +0.85 ± 0.03 eV

C/C=C(/C)C(C)NPN
- CC[C@]1(C)[C@H](C)NP1N: barrier 2.14 ± 0.09 eV, reaction energy -0.29 ± 0.03 eV
- C/C=C(/C)C(C)N=P.N: barrier 2.33 ± 0.03 eV, reaction energy +1.55 ± 0.03 eV  (loss of ammonia)
- CC[C@]1(C)NPN[C@@H]1C: barrier 3.09 ± 0.03 eV, reaction energy -0.38 ± 0.03 eV
- CC[C@]1(C)[C@H](C)N1PN: barrier 3.32 ± 0.03 eV, reaction energy +0.49 ± 0.03 eV
- C=C/C(C)=C\C.NPN: barrier 3.38 ± 0.03 eV, reaction energy +0.73 ± 0.03 eV

C[C@H](Cl)[C@@H]1C=N1.SC1(S)CC1
- C[C@H](Cl)[C@H]1N[C@@H]1SC1(S)CC1: barrier 1.57 ± 0.03 eV, reaction energy -1.47 ± 0.03 eV  (addition)

CC1=C(C)C(N)OC1
- C/C(C=N)=C(\C)CO: barrier 2.43 ± 0.02 eV, reaction energy +0.53 ± 0.03 eV
- Cc1cocc1C.N: barrier 2.80 ± 0.03 eV, reaction energy +0.15 ± 0.03 eV  (loss of ammonia)
- C=C(C)C(C)C(N)=O: barrier 2.96 ± 0.03 eV, reaction energy -0.65 ± 0.02 eV
- C=C(C)C(C)(N)C=O: barrier 3.39 ± 0.02 eV, reaction energy +0.36 ± 0.02 eV
- C[C@H]1CO[C@@H]2N[C@]12C: barrier 3.46 ± 0.03 eV, reaction energy +0.77 ± 0.02 eV
- C/C=C(\C)COC=N: barrier 4.03 ± 0.03 eV, reaction energy +0.50 ± 0.02 eV

CNCC(F)C(C)(C)F
- C=C(C)C(F)CNC.F: barrier 2.58 ± 0.03 eV, reaction energy +0.67 ± 0.03 eV  (loss of hydrogen fluoride)
- CN/C=C/C(C)(C)F.F: barrier 2.68 ± 0.03 eV, reaction energy +0.30 ± 0.03 eV  (loss of hydrogen fluoride)
- CNCC(F)=C(C)C.F: barrier 2.83 ± 0.03 eV, reaction energy +0.61 ± 0.03 eV  (loss of hydrogen fluoride)
- C=N.CC(F)C(C)(C)F: barrier 3.87 ± 0.09 eV, reaction energy +0.53 ± 0.03 eV
- C=NC.CC(C)(F)CF: barrier 4.73 ± 0.03 eV, reaction energy +0.86 ± 0.03 eV